[1,5] shift of a group, calculated (gas phase, no zero-point energy; closed-shell steps only; machine-learned potential, ±2 kJ/mol)

(reaction energy; kJ/mol)
C=C(C=C=CO)CBr | C#C/C=C(\CO)CBr | +12
NN1C=CC(=S)C1 | N/N=C/C=C1\CS1 | +81
C=C(C)/C(F)=C(/C)NC=O | CC(=N)/C(F)=C(/C)CC=O | +24
NC1N=C(Cl)C(=S)S1 | N/C=N/C(Cl)=C1SS1 | +85
C=C=C(C)/C=C(/C)N(C)C | C=C(C)/C(C)=C\C(C)=N/C | -109
NC1N=C(Cl)C(=S)S1 | NSc1scnc1Cl | +3